Easiest reactions found, calculated (electronic energies, gas phase; reactants and products apart)

CC(C)C1=[O+]C(CO)C=C1
→ CC(C)C1=CCC(C=[OH+])O1: energy change +23.0 ± 0.5 kcal/mol; barrier 49.5 ± 0.5 kcal/mol  ([1,3] hydrogen shift)
→ CC(C)[C@H]1C=C[C@@H]2[C@H](O)[O+]12: energy change +32.4 ± 0.4 kcal/mol; barrier 54.6 ± 0.4 kcal/mol
→ C[C+](C)C1=CCC(CO)O1: energy change +17.8 ± 0.4 kcal/mol; barrier 61.5 ± 0.4 kcal/mol
→ C=C[C@H]1[O+]=C(C(C)C)[C@H]1O: energy change +37.6 ± 0.4 kcal/mol; barrier 106.7 ± 0.4 kcal/mol

* * *

CC(=O)P1CC=CC1
→ C=CC1CP=C(C)O1: energy change +17.2 ± 0.6 kcal/mol; barrier 52.1 ± 0.6 kcal/mol  ([3,3] sigmatropic shift)
→ C[C@]1(O)[C@H]2C=CP1C2: energy change +20.3 ± 0.6 kcal/mol; barrier 52.8 ± 0.6 kcal/mol
→ C=C1OC2CCP1C2: energy change +1.7 ± 0.6 kcal/mol; barrier 61.8 ± 0.6 kcal/mol
→ C1=CCP=C1.CC=O: energy change +22.4 ± 0.6 kcal/mol; barrier 66.0 ± 0.6 kcal/mol  (loss of acetaldehyde)
→ C=C(O)P1CC=CC1: energy change +10.4 ± 0.6 kcal/mol; barrier 67.2 ± 0.6 kcal/mol  ([1,3] hydrogen shift)
→ CC12CC=CCP1O2: energy change +5.4 ± 0.6 kcal/mol; barrier 72.7 ± 2.1 kcal/mol
→ C[C@H]1CP2C[C@H]1C2=O: energy change +4.0 ± 0.6 kcal/mol; barrier 91.4 ± 0.6 kcal/mol

* * *

CC1(C)[C@H]2C(=S)CO[C@]21Br
→ CC(C)(Br)C1=CC(=S)CO1: energy change -24.6 ± 0.7 kcal/mol; barrier 25.5 ± 2.1 kcal/mol
→ C=C(C)C1(Br)C=C(S)CO1: energy change -10.1 ± 0.7 kcal/mol; barrier 38.4 ± 0.7 kcal/mol
→ CC1(C)[C@H]2C(S)=CO[C@]21Br: energy change +0.7 ± 0.7 kcal/mol; barrier 63.6 ± 0.7 kcal/mol  ([1,3] hydrogen shift)
→ CC1(C)CC1(Br)OC=C=S: energy change +27.2 ± 0.7 kcal/mol; barrier 83.5 ± 0.7 kcal/mol

* * *

C=C/C=C\Cl.OC1=CN=C=C1
→ OC1=C[C@]2(C[C@@H]2/C=C\Cl)N=C1: energy change -82.9 ± 2.2 kcal/mol; barrier 9.7 ± 2.1 kcal/mol  ([2+1] cycloaddition)